Loss of acetaldehyde: 6 computed examples (gas phase, no zero-point energy; closed-shell steps only)

barrier in kJ/mol
CCOC(=O)CC(C)C → CC(C)CC=O.CC=O: 322 ± 2
C=C(OCC)C(C)F → C=CC(C)F.CC=O: 336 ± 9
C/C=C/CC(C)O → C/C=C/C.CC=O: 375 ± 1
CO[C@@H](Br)[C@@H](C)O → CC=O.COCBr: 405 ± 2
C=COC(N)[SiH3] → CC=O.N=C[SiH3]: 134 ± 2
CC(O)C1=C(F)CCC1 → CC=O.FC1=CCCC1: 360 ± 3